Loss of hydrogen sulfide, calculated reaction energy and barrier (gas phase, no zero-point energy; products apart; closed-shell steps only)

(reaction energy, barrier; kJ/mol)
- C=C[C@H](C#CCl)[C@@](C)(O)S → C=CC(C#CCl)C(C)=O.S: 45 ± 3, 205 ± 3
- CNSC(O)(S)OC#N → CNSC(=O)OC#N.S: -2 ± 3, 208 ± 3
- CC(N)/C(S)=C(/O)S → CC(N)C(S)=C=O.S: 75 ± 2, 226 ± 2
- CC(=O)CC(C)S → C=CCC(C)=O.S: 100 ± 2, 295 ± 2
- C[C@H]1[C@H](S)CN[C@]1(C)N → C[C@H]1C=CN[C@]1(C)N.S: 69 ± 3, 305 ± 9
- C[C@H](N)[C@@H](S)CNC=O → CC(N)/C=C\NC=O.S: 80 ± 3, 319 ± 3